Computed reactions and their energies (gas phase, electronic energies; products apart; from a machine-learned potential, ±0.8 kcal/mol)

reaction, reaction energy (kcal/mol)
CCC(=O)C(F)N(CC)CS>>CCC(=O)C(F)[NH+](CC)C[S-],20.8
CCC(=O)C(F)N(CC)CS>>CCN1CS[C@@](O)(CC)[C@H]1F,-12.1
CCC(=O)C(F)N(CC)CS>>CC.CCN1CSC(=O)C1F,-1.8
CCC(=O)C(F)N(CC)CS>>C=C.CCC(=O)C(F)NCS,19.9